Calculated start, saddle point and product (gas phase, electronic energies; ±0.6 kcal/mol)

CNC(CCl)C(C)(C)N → CNC(C)(Cl)C(C)(C)N

Start (Å)
C -2.19 1.35 0.25
N -0.84 1.27 0.78
C 0.17 0.77 -0.14
C 1.51 1.41 0.18
Cl 2.15 1.05 1.81
C 0.17 -0.78 -0.25
C 1.50 -1.28 -0.82
C -0.11 -1.46 1.08
N -0.94 -1.13 -1.15
H -2.57 0.35 0.08
H -2.25 1.89 -0.70
H -2.82 1.85 0.98
H -0.55 2.18 1.11
H -0.03 1.13 -1.17
H 1.41 2.49 0.13
H 2.27 1.10 -0.53
H 2.33 -1.13 -0.13
H 1.74 -0.79 -1.76
H 1.42 -2.35 -1.01
H -0.11 -2.54 0.94
H 0.65 -1.21 1.82
H -1.08 -1.15 1.47
H -0.72 -0.83 -2.10
H -1.04 -2.13 -1.19

Saddle point (Å), 47 kcal/mol above the start
C -2.24 1.21 0.40
N -0.81 1.39 0.56
C 0.20 0.74 -0.06
C 1.44 1.42 -0.09
Cl 2.10 1.36 2.21
C 0.13 -0.76 -0.33
C 1.45 -1.29 -0.90
C -0.14 -1.44 1.01
N -1.00 -1.02 -1.24
H -2.48 0.16 0.27
H -2.62 1.75 -0.46
H -2.72 1.59 1.30
H -0.50 2.16 1.14
H 0.69 1.30 -1.24
H 1.44 2.49 0.03
H 2.34 0.92 -0.37
H 2.26 -1.20 -0.18
H 1.72 -0.78 -1.83
H 1.31 -2.35 -1.13
H -0.11 -2.52 0.87
H 0.62 -1.14 1.73
H -1.12 -1.17 1.40
H -0.75 -0.74 -2.18
H -1.17 -2.02 -1.27

Product (Å), -7 kcal/mol from the start
C -2.10 1.10 0.74
N -0.92 1.48 -0.03
C 0.29 0.79 0.12
C 1.33 1.49 -0.75
Cl 0.97 1.00 1.88
C 0.19 -0.75 -0.14
C 1.57 -1.31 -0.49
C -0.34 -1.56 1.04
N -0.76 -0.92 -1.25
H -2.49 0.16 0.36
H -2.86 1.87 0.59
H -1.89 1.02 1.81
H -0.75 2.48 0.05
H 1.10 1.32 -1.80
H 1.29 2.56 -0.56
H 2.33 1.15 -0.53
H 2.30 -1.09 0.29
H 1.94 -0.93 -1.44
H 1.49 -2.40 -0.57
H -0.60 -2.55 0.67
H 0.42 -1.68 1.81
H -1.22 -1.13 1.49
H -0.62 -0.21 -1.96
H -0.61 -1.82 -1.68

Changing bonds at start, saddle and product (Å; atoms numbered as listed): C3–H14 1.11, 1.39, 2.15; C4–Cl5 1.79, 2.40, 2.69; C3–Cl5 2.80, 3.03, 1.89; C4–H14 2.07, 1.38, 1.09